Isomers by computed energy, kcal/mol (gas phase, electronic energies; best shapes found; from a machine-learned potential, ±0.6 kcal/mol)

| isomer | energy |
|---|---|
| N#CCCC1CO1 | 0.0 |
| CO[C@H]1C[C@H]1C#N | 6.6 |
| CO[C]CCC#N | 45.0 |

| isomer | energy |
|---|---|
| NCc1cc[nH]c1S | 0.0 |
| NCC1=CCN=C1S | 10.7 |
| NCC1=CC=NC1S | 16.2 |
| NCC1=CC=[NH+]C1[S-] | 30.4 |

| isomer | energy |
|---|---|
| CCCC1C(=O)OC(C)=C1Cl | 0.0 |
| C=C1OC(=O)CC1(Cl)CCC | 1.9 |
| CCCC1(Cl)C=C(O)CC1=O | 8.2 |
| CCCC(Cl)(C=C=O)C(C)=O | 20.3 |
| CCCC(Cl)(C#CO)C(C)=O | 52.5 |

| isomer | energy |
|---|---|
| CC(Cl)S/C(=C/N)CO | 0.0 |
| CC(Cl)S/C(=C\N)CO | 1.3 |
| C[C@H](Cl)S[C@@]1(CN)CO1 | 20.2 |